[3+2] cycloaddition, calculated (electronic energies, gas phase; relative to separate molecules; from a machine-learned potential, ±0.8 kcal/mol)

(barrier, reaction energy; kcal/mol)
C=[O+][O-].CC(C)(C)/C=C/[N+](=O)[O-] → CC(C)(C)[C@H]1COO[C@@H]1[N+](=O)[O-]: 1.1, -64.5
C=[N+]=[N-].O=[N+]([O-])/C=C/C1CO1 → O=[N+]([O-])[C@H]1N=NC[C@@H]1[C@H]1CO1: 8.2, -35.0
C=[N+]=[N-].CP(C)/C=C/[N+](=O)[O-] → CP(C)[C@H]1CN=N[C@@H]1[N+](=O)[O-]: 11.0, -34.2
C=[N+]=[N-].N#CC/C=C/[N+](=O)[O-] → N#CC[C@H]1N=NC[C@@H]1[N+](=O)[O-]: 11.0, -38.2
C#CCOCCl.CNN=C=O → C[NH+]1C=C(COCCl)C([O-])=N1: 12.9, -35.8
C=C(C)/C=C/[N+](=O)[O-].[N-]=[N+]=N → CC1(/C=C/[N+](=O)[O-])CNN=N1: 21.3, -19.4